Reactions found by calculation (gas phase, electronic energies; products apart)

reactant: SNC([NH:1]c1ccccc1)=[S:2]
product: SN/C(=[N:1]\c1ccccc1)[SH:2]
bonds: broken N1-H3; formed S2-H3
barrier: 37.4 ± 0.8 kcal/mol
reaction energy: 12.1 ± 0.8 kcal/mol

reactant: S[NH:2]C(Nc1ccccc1)=[S:1]
product: S/[N:2]=C(\Nc1ccccc1)[SH:1]
bonds: broken N2-H3; formed S1-H3
barrier: 38.9 ± 0.8 kcal/mol
reaction energy: 13.1 ± 0.8 kcal/mol

reactant: S=C([NH:1]c1ccccc1)[NH:2]S
product: [S-]/C([NH2+:1]c1ccccc1)=[N:2]\S
bonds: broken N2-H3; formed N1-H3
barrier: 47.0 ± 0.8 kcal/mol
reaction energy: 24.0 ± 0.8 kcal/mol


reactant: C=[C:1]1C=C(C)[CH:2]1N(C)OC
product: C=[C:1]=C/C(C)=[CH:2]/N(C)OC
bonds: broken C1-C2
barrier: 44.8 ± 0.7 kcal/mol
reaction energy: 4.1 ± 0.7 kcal/mol

reactant: C=C1[CH:1]=C(C)[CH:2]1[N:3](OC)[CH3:4]
product: C=C1[CH2:1]C(C)=[CH:2]1.CO[N:3]=[CH2:4]
bonds: broken C2-N3, C4-H5; formed C1-H5
barrier: 55.9 ± 0.8 kcal/mol
reaction energy: 11.0 ± 0.7 kcal/mol

reactant: CON(C1C(=[CH2:1])C=[C:2]1C)[CH3:3]
product: CON1[C@@H]2C(=C[C@H:2]2C)[CH2:1][CH2:3]1
bonds: broken C3-H4; formed C1-C3, C2-H4
barrier: 69.5 ± 2.1 kcal/mol
reaction energy: -2.1 ± 0.7 kcal/mol

reactant: CN(O[CH3:3])C1C(=[CH2:1])C=[C:2]1C
product: CN1O[CH2:3][C@@:2]2(C)C=C([CH3:1])[C@@H]12
bonds: broken C3-H4; formed C1-H4, C2-C3
barrier: 71.5 ± 2.1 kcal/mol
reaction energy: -20.0 ± 0.7 kcal/mol


reactant: O=C(O)CNC([NH:1]F)=[S:2]
product: O=C(O)CN/C(=[N:1]\F)[SH:2]
bonds: broken N1-H3; formed S2-H3
barrier: 35.3 ± 0.7 kcal/mol
reaction energy: 6.4 ± 0.6 kcal/mol

reactant: O=C(O)C[NH:2]C(NF)=[S:1]
product: O=C(O)C/[N:2]=C(\NF)[SH:1]
bonds: broken N2-H3; formed S1-H3
barrier: 41.5 ± 0.7 kcal/mol
reaction energy: 14.7 ± 0.6 kcal/mol

reactant: O[C:3](C[NH:2]C(NF)=[S:1])=[O:4]
product: O[C:3]1([OH:4])C[N:2]=C(NF)[S:1]1
bonds: broken N2-H5; formed S1-C3, O4-H5
barrier: 45.4 ± 0.6 kcal/mol
reaction energy: 20.3 ± 0.6 kcal/mol

reactant: O=C(O)C[NH:2]C(=S)[NH:1]F
product: O=C(O)C[NH2+:2]/C([S-])=[N:1]/F
bonds: broken N1-H3; formed N2-H3
barrier: 47.2 ± 0.6 kcal/mol
reaction energy: 23.4 ± 0.6 kcal/mol

reactant: O=C(O)C[NH:2]C(=S)[NH:1]F
product: O=C(O)C/[N:2]=C(\[S-])[NH2+:1]F
bonds: broken N2-H3; formed N1-H3
barrier: 48.9 ± 0.6 kcal/mol
reaction energy: 32.9 ± 0.6 kcal/mol

reactant: O[C:2](CNC(=S)[NH:1]F)=[O:3]
product: O[C:2]1([OH:3])CNC(=S)[N:1]1F
bonds: broken N1-H4; formed N1-C2, O3-H4
barrier: 51.2 ± 0.6 kcal/mol
reaction energy: 10.6 ± 0.6 kcal/mol


reactant: C#C[NH:1]C(NS(C)(=O)=O)=[S:2]
product: C#C/[N:1]=C(\NS(C)(=O)=O)[SH:2]
bonds: broken N1-H3; formed S2-H3
barrier: 38.8 ± 0.7 kcal/mol
reaction energy: 12.7 ± 0.7 kcal/mol

reactant: C#CNC(=S)[NH:1]S(C)(=O)=[O:2]
product: C#CNC(=S)[N:1]=S(C)(=O)[OH:2]
bonds: broken N1-H3; formed O2-H3
barrier: 44.1 ± 0.7 kcal/mol
reaction energy: 15.2 ± 0.7 kcal/mol

reactant: CS(=O)(=O)NC(=S)[NH:1]C#[CH:2]
product: CS(=O)(=O)NC(=S)[N:1]=C=[CH2:2]
bonds: broken N1-H3; formed C2-H3
barrier: 52.7 ± 0.7 kcal/mol
reaction energy: -6.6 ± 0.7 kcal/mol

reactant: C#C[NH:1][C:2](=S)[NH:3]S(C)(=O)=O
product: C#C[NH2:1].CS(=O)(=O)[N:3]=[C:2]=S
bonds: broken N1-C2, N3-H4; formed N1-H4
barrier: 53.3 ± 0.7 kcal/mol
reaction energy: 20.1 ± 0.7 kcal/mol

reactant: C#CNC(=S)NS(=O)([CH3:1])=[O:2]
product: C#CNC(=S)NS(=O)(=[CH2:1])[OH:2]
bonds: broken C1-H3; formed O2-H3
barrier: 73.2 ± 0.7 kcal/mol
reaction energy: 45.0 ± 0.7 kcal/mol